Isomers, calculated energies in kJ/mol (gas phase, electronic energies; best shapes found; ±2 kJ/mol)

C=C1SP2NC1(C)[SiH2]O2  0
CC1=C2CNP(O[SiH2]1)S2  65
CC1[SiH2]OP=NCC1=S  65
C/C([SiH2]O)=C1\CN=PS1  93

---

NC(N)=CC(N)CO  0
[NH-]/C([NH3+])=C/C(N)CO  150
[NH-]/C([NH3+])=C\C(N)CO  187
NC(N)=[C-]C([NH3+])CO  283

---

C/C(=C\S)CC#N  0
C/C(=C/S)CC#N  0
N=C1CC(=CS)C1  101
N[C@@]12C[C@]1(C=S)C2  183

---

BCCC(=O)C(C)C  0
BCCC(O)=C(C)C  44
CC(C)=C=CC[BH2-][OH2+]  84